Partners for C=C/C=C/c1ccco1: lowest calculated barriers found (gas phase, no zero-point energy; relative to separate molecules; closed-shell steps only)

barrier and reaction energy in eV
formaldehyde oxide → C=C[C@H]1COO[C@@H]1c1ccco1   0.07 ± 0.02   -2.38 ± 0.02
ozone → C=C[C@H]1OOO[C@@H]1c1ccco1   0.11 ± 0.02   -2.04 ± 0.02
methylborane → C=CC(BC)Cc1ccco1   0.17 ± 0.03   -1.10 ± 0.03
furan → C1=C[C@H](c2ccco2)[C@@H]2C=CO[C@@H]2C1   1.04 ± 0.03   -0.84 ± 0.02
N,N-dimethylvinylamine → C=C[C@H]1C=C2OC=C[C@H]2[C@H](N(C)C)C1   1.40 ± 0.04   -0.55 ± 0.04
silane → C/C=C\C([SiH3])c1ccco1   1.43 ± 0.03   -0.98 ± 0.03
ethanol → CCOCC/C=C/c1ccco1   2.42 ± 0.02   -0.46 ± 0.02